Calculated relative energies of isomers, kcal/mol (gas phase, electronic energies; best shapes found)

C=C1COC=C1C(F)=S < O=CC(C(F)=S)=C1CC1 < O/C=C(/C(F)=S)C1=CC1 < O=C/C(C1=CC1)=C(\F)S
0.0, 23.7 ± 0.6, 38.0 ± 0.6, 44.7 ± 0.6

---

O=CC(=O)OC1C=CC1 < O=C=C1O[C@H]2CC[C@H]2O1 < O=C=C(O)OC1C=CC1
0.0, 25.9 ± 0.4, 38.8 ± 0.4

---

C[C@H](C=O)[C@@H](C)CCF < C/C(CO)=C(/C)CCF < C=C(CO)C(C)CCF < C[C@@H](CCF)[C@@]1(C)CO1
0.0, 10.7 ± 0.6, 11.9 ± 0.6, 17.3 ± 0.6

---

FC1(F)C=CC=C1 < FC(F)=C1C=CC1 < FC1(F)[C@@H]2C=C[C@@H]21
0.0, 28.2 ± 0.5, 44.5 ± 0.5

---

CC(C)=C(N)C=O < C=C(C)C(=N)CO < C=C(C)C1(N)CO1 < C=C(C)C(=[NH2+])C[O-]
0.0, 10.9 ± 0.5, 24.7 ± 0.5, 56.0 ± 0.6

---

N#C[C@H]1CC[C@H](CCN)[C@H]1N < C=C(CCN)[C@@H](N)[C@H](C)C#N < C=C(CCN)C([NH3+])[C-](C)C#N
0.0, 16.4 ± 0.8, 58.5 ± 0.8